Calculated reactions (gas phase, electronic energies; products apart; ±0.6 kcal/mol)

reactant: NC1=C[B:1]1[C:2](O)(F)[Cl:3]
product: NC1=C[B-:1]1([C:2](=[OH+])F)[Cl:3]
bonds: broken C2-Cl3; formed B1-Cl3
barrier: 14.8 kcal/mol
reaction energy: 0.5 kcal/mol

reactant: NC1=C[B:1]1[C:2](O)(Cl)[F:3]
product: NC1=C[B-:1]1([C:2](=[OH+])Cl)[F:3]
bonds: broken C2-F3; formed B1-F3
barrier: 25.3 kcal/mol
reaction energy: -1.3 kcal/mol

reactant: NC1=CB1[C:1](Cl)([OH:2])[F:3]
product: NC1=CB1[C:1](Cl)=[O:2].[FH:3]
bonds: broken C1-F3, O2-H4; formed F3-H4
barrier: 41.6 kcal/mol
reaction energy: 1.1 kcal/mol